Dissociation: 7 computed examples (gas phase, no zero-point energy; products apart, ions in contact; closed-shell steps only; machine-learned potential)

(barrier, reaction energy; kcal/mol)
CC1=CCC1(N)Br>>CC1=CCC1=[NH2+].[Br-]  18.2 ± 0.5  +7.2 ± 0.5
N#C/C(=N/[S-])NC=[NH2+]>>N#CC#[N+][S-].N=CN  20.6 ± 0.6  +13.7 ± 0.6
C=C(Cl)/C=C(\N)C(C)(C)C>>C=C=CC(=[NH2+])C(C)(C)C.[Cl-]  26.0 ± 0.7  +20.4 ± 0.7
CNSN(N)CC(C)=S>>CC(=S)CN=[NH2+].CN[S-]  37.9 ± 2.1  +33.1 ± 2.1
CN(CO)C(Br)ON>>C/[N+](=C\Br)CO.N[O-]  60.6 ± 2.1  +52.8 ± 2.1
CCSC(=O)SNC>>CC[S+]=C=O.CN[S-]  68.9 ± 2.1  +55.1 ± 2.1
C=C(/C=N/C)NN>>C=C=C[N-]C.N=[NH2+]  80.5 ± 2.1  +79.6 ± 2.1